[R]N(C(=O)O)C1CC1 (loss of carbon dioxide): calculated barriers for 5 substituents R (gas phase, electronic energies; products apart; lowest routes found; from a machine-learned potential, ±2 kJ/mol)

R = chloro: O=C(O)N(Cl)C1CC1 → ClNC1CC1.O=C=O

| R | barrier (kJ/mol) | reaction energy (kJ/mol) |
|---|---|---|
| methoxymethyl | 186 | +13 |
| methoxycarbonyl | 197 | -16 |
| H | 181 | +15 |
| chloro | 158 | -19 |
| hydroxy | 160 | -5 |